Calculated start, saddle point and product (electronic energies, gas phase; ±0.6 kcal/mol)

C/C(=C/C(C=N)=C/S)CN → C/C(=C/C(C=S)=C/N)CN ([1,5] hydrogen shift)

Reactant (Å):
C -1.12 -1.02 -2.34
C -0.54 -0.32 -1.15
C -0.44 -0.95 0.04
C 0.10 -0.41 1.30
C -0.74 -0.68 2.49
N -1.04 0.13 3.42
C 1.31 0.18 1.37
S 2.20 0.79 2.74
C -0.14 1.11 -1.37
N 1.03 1.17 -2.26
H -2.03 -0.51 -2.67
H -0.42 -0.98 -3.17
H -1.36 -2.05 -2.12
H -0.84 -1.96 0.10
H -1.16 -1.68 2.55
H -0.63 1.05 3.23
H 1.89 0.28 0.46
H 1.37 0.36 3.70
H 0.01 1.61 -0.41
H -0.95 1.62 -1.88
H 1.84 0.77 -1.80
H 1.26 2.13 -2.46

Transition state (Å), 24 kcal/mol above it:
C -1.13 -1.01 -2.36
C -0.57 -0.27 -1.19
C -0.59 -0.81 0.04
C -0.10 -0.22 1.30
C -0.65 -0.68 2.52
N -0.47 -0.07 3.70
C 1.14 0.42 1.39
S 1.94 1.00 2.76
C -0.02 1.10 -1.49
N 1.20 0.97 -2.29
H -1.97 -0.46 -2.79
H -0.38 -1.10 -3.14
H -1.48 -2.00 -2.09
H -1.07 -1.78 0.16
H -1.07 -1.68 2.53
H -0.54 0.94 3.54
H 1.74 0.40 0.49
H 0.80 0.17 3.66
H 0.11 1.67 -0.57
H -0.75 1.63 -2.10
H 1.93 0.51 -1.76
H 1.55 1.89 -2.54

Product (Å), at -14 kcal/mol:
C -0.99 -1.13 -2.35
C -0.46 -0.35 -1.18
C -0.49 -0.86 0.06
C 0.03 -0.23 1.30
C -0.78 -0.31 2.42
N -0.51 0.19 3.62
C 1.32 0.34 1.32
S 2.11 1.14 2.53
C 0.06 1.02 -1.51
N 1.24 0.94 -2.37
H -1.83 -0.60 -2.81
H -0.22 -1.23 -3.11
H -1.33 -2.12 -2.05
H -0.96 -1.83 0.19
H -1.73 -0.83 2.33
H -1.15 0.04 4.38
H 1.88 0.20 0.39
H 0.36 0.69 3.76
H 0.22 1.59 -0.59
H -0.72 1.54 -2.08
H 2.01 0.54 -1.85
H 1.53 1.87 -2.65

Bond lengths, start to saddle to product (Å; atoms in order): S8–H18 1.34, 1.67, 2.18; N6–H18 2.43, 1.29, 1.02


C/N=C1\C\C1=N\C#N → C=C(C#[N+]C)N=C=[N-] (ring opening)

Reactant (Å):
C -0.27 1.24 1.93
N -0.46 1.05 0.50
C 0.03 -0.00 0.01
C 0.78 -1.31 0.17
C 0.22 -0.84 -1.13
N 0.11 -1.16 -2.35
C -0.54 -0.30 -3.16
N -1.08 0.36 -3.96
H 0.34 0.47 2.40
H 0.18 2.22 2.08
H -1.25 1.27 2.40
H 1.86 -1.27 0.29
H 0.29 -2.14 0.67

Transition state (Å), 11 kcal/mol above it:
C -0.39 1.33 1.81
N -0.85 0.79 0.55
C -0.32 -0.10 -0.08
C 0.75 -1.65 0.12
C 0.11 -1.06 -1.01
N 0.44 -1.01 -2.26
C -0.09 -0.02 -2.98
N -0.52 0.81 -3.68
H 0.45 0.76 2.21
H -0.09 2.36 1.64
H -1.22 1.33 2.51
H 1.80 -1.92 0.09
H 0.13 -2.05 0.91

Product (Å), at -9 kcal/mol:
C -0.93 1.87 1.16
N -0.38 0.59 0.84
C 0.07 -0.36 0.37
C 0.96 -2.55 -0.02
C 0.62 -1.34 -0.54
N 0.70 -0.88 -1.81
C 0.26 0.34 -2.02
N -0.13 1.44 -2.17
H -0.29 2.35 1.90
H -0.94 2.43 0.23
H -1.93 1.73 1.55
H 1.36 -3.31 -0.67
H 0.83 -2.75 1.03

Changing bonds at start, saddle and product (Å; atoms numbered as listed): C3–C4 1.52, 1.89, 2.40